Calculated relative energies of isomers, kcal/mol (gas phase, electronic energies; best shapes found; ±0.8 kcal/mol)

CP(C)c1ccc(S(C)=O)o1 < CP1CC12C=CC(S(C)=O)O2 < CP(C)C(=O)C=C=CS(C)=O < [CH2-][S+](O)c1ccc(P(C)C)o1
0.0, 19.9, 27.1, 28.6